Calculated reactions, lowest barriers found (gas phase, no zero-point energy; relative to separate molecules; products apart, ions in contact; closed-shell steps only; from a machine-learned potential)

Start: N=C1CNSC1.NNC1=C(F)C1
* N/N=C1\CC1F.N=C1CNSC1, reaction energy -104 ± 4 kJ/mol   barrier 148 ± 4 kJ/mol  (hydrogen shift, carried by another molecule)


Start: CCCNC(=O)C(N)CC(C)=O
* CCC/N=C1\O[C@@](C)(O)C[C@@H]1N, reaction energy +61 ± 4 kJ/mol   barrier 233 ± 4 kJ/mol
* CCCN/C(O)=C(/N)CC(C)=O, reaction energy +106 ± 4 kJ/mol   barrier 291 ± 4 kJ/mol  ([1,3] hydrogen shift)
* CCC[NH2+]/C([O-])=C(/N)CC(C)=O, reaction energy +166 ± 4 kJ/mol   barrier 350 ± 4 kJ/mol  ([1,3] hydrogen shift)
* CC(=O)CCN.CCCN=C=O, reaction energy +94 ± 4 kJ/mol   barrier 397 ± 4 kJ/mol


Start: C=CN1[C@@H](F)CC[C@]1(Cl)CO
* C=CN1C(CO)=CCC1F.Cl, reaction energy +83 ± 3 kJ/mol   barrier 139 ± 3 kJ/mol  (loss of hydrogen chloride)
* C[C@H]1OC[C@@]2(Cl)CC[C@H](F)N12, reaction energy -36 ± 3 kJ/mol   barrier 240 ± 3 kJ/mol
* F[C@H]1CC[C@]2(Cl)COCCN12, reaction energy -36 ± 3 kJ/mol   barrier 314 ± 3 kJ/mol
* C=C[NH+]1/C(=C\O)CCC1F.[Cl-], reaction energy +212 ± 3 kJ/mol   barrier 346 ± 3 kJ/mol  (loss of chloride)
* C=CN1[C@H](Cl)CC[C@@H]1F.C=O, reaction energy +91 ± 3 kJ/mol   barrier 455 ± 3 kJ/mol  (loss of formaldehyde)


Start: C[BH2-]C(C)(C#[O+])N(C)C
* C[BH2-]C(=O)C(C)=[N+](C)C, reaction energy -20 ± 3 kJ/mol   barrier 13 ± 3 kJ/mol  ([1,2] shift of a group)
* BC(C)(C(C)=O)N(C)C, reaction energy -67 ± 3 kJ/mol   barrier 69 ± 3 kJ/mol  ([1,3] shift of a group)
* CC(=O)C1(C)[BH2-][N+]1(C)C, reaction energy -147 ± 3 kJ/mol   barrier 82 ± 3 kJ/mol
* BCC(C)(C=O)N(C)C, reaction energy -60 ± 3 kJ/mol   barrier 119 ± 3 kJ/mol


Start: C=CON1O[C@@H](C)[C@@H]1N=O
* CC1ON=C1N=O.CC=O, reaction energy -115 ± 3 kJ/mol   barrier 102 ± 3 kJ/mol  (loss of acetaldehyde)
* C=CO/N=C/N=O.CC=O, reaction energy -115 ± 3 kJ/mol   barrier 125 ± 9 kJ/mol  (retro-[2+2] cycloaddition)
* CC1ON2OCCON=C12, reaction energy -67 ± 3 kJ/mol   barrier 194 ± 3 kJ/mol
* C=CO/N=C(/N=O)C(C)O, reaction energy -182 ± 3 kJ/mol   barrier 305 ± 3 kJ/mol


Start: C1NC2CN1S2.CCN1CC1=O
* CCN(C)C(=O)N1CN2CC1S2, reaction energy -225 ± 4 kJ/mol   barrier 125 ± 4 kJ/mol